[1,3] hydrogen shift, calculated (gas phase, no zero-point energy; closed-shell steps only)

reaction energy, barrier in kJ/mol
OC1=C=NCC1 → O=C1C=NCC1: -304 ± 9, 48 ± 9
C=C1CCN=C1P → C=C1CCNC1=P: -5 ± 2, 183 ± 2
C=C(O)/C(CP)=C(\O)CCl → CC(=O)/C(CP)=C(\O)CCl: -70 ± 3, 215 ± 3
NC(=O)COO → N=C(O)COO: 58 ± 2, 217 ± 2
CC[C@]1(C)NNC(=O)O[C@H]1F → CC[C@]1(C)NN=C(O)O[C@H]1F: 54 ± 3, 222 ± 3
C[C@]1([C@H](Cl)Br)OCNC1=O → C[C@]1([C@H](Cl)Br)OCN=C1O: 39 ± 3, 227 ± 3
NCO/C=C/O → NCOCC=O: -35 ± 2, 256 ± 2
CC1CC(=O)CN(N)C1=O → CC1CC([O-])=CN([NH3+])C1=O: 207 ± 3, 268 ± 3
C/N=C(\CF)C(C)OC → CN/C(CF)=C(\C)OC: 14 ± 3, 276 ± 3
CCC(C)(C)C(=O)CS → CCC(C)(C)/C(O)=C/S: 25 ± 3, 277 ± 3
C=C(O)C(C)N(C)C → C=C(O)C([CH2-])[NH+](C)C: 255 ± 2, 278 ± 2
NC1(C(=O)CBr)CC1 → [NH3+]C1(C(=O)CBr)[CH-]C1: 254 ± 2, 280 ± 2
C=CCNC(C)C → C=[C-]C[NH2+]C(C)C: 279 ± 2, 286 ± 2
CC(N)(CO)CCO → CC([NH3+])([CH-]O)CCO: 283 ± 2, 315 ± 2
O=C1CNC=C1NO → O=C1CNC/C1=N/O: 3 ± 2, 320 ± 2
NSN1CCC(=O)C1 → NSN1CC=C(O)C1: 52 ± 2, 323 ± 2
C=C(CS)C(C)C → C/C(=C/S)C(C)C: -9 ± 2, 323 ± 2
CCN(CC)C(O)C(C)=O → C=C(O)C(O)N(CC)CC: 47 ± 3, 328 ± 3
CN/C(Cl)=C(C)\C(C)=C\N=O → C=[NH+]C(Cl)/C(C)=C(C)\C=N\[O-]: 160 ± 9, 333 ± 9
CC1=NC(F)C(=O)CO1 → CC1=NC(F)=C(O)CO1: 16 ± 3, 344 ± 3
NC1[C@H]2C(=O)[C@H]12 → N[C@@H]1C2=C(O)[C@@H]21: 142 ± 2, 357 ± 2
CC1C=C=CCC1(Cl)Cl → CC1=CC=CCC1(Cl)Cl: -193 ± 3, 372 ± 9